Calculated reactions, lowest barriers found (gas phase, no zero-point energy; relative to separate molecules)

# CC1C(C)C(Br)(N=O)S1=O

| product | reaction energy (kJ/mol) | barrier (kJ/mol) |
|---|---|---|
| C[C@H](/C(Br)=N\[O-])[C@@H](C)[S+]=O | +25 ± 9 | 76 ± 9 |
| C[C@@H]1[C@H](C)[C@@]1(Br)S(=O)#[N+][O-] | +10 ± 3 | 189 ± 4 |
| C[C@H](C(=O)N=O)[C@@H](C)SBr | -100 ± 9 | 222 ± 3 |

# N#C[C@]12C[C@H]1C2.O=C=C1CNN1

| product | reaction energy (kJ/mol) | barrier (kJ/mol) |
|---|---|---|
| O=C(/N=C/[C@]12C[C@H]1C2)C1=NNC1 | -152 ± 4 | 117 ± 4 |